Computed reactions and their energies (gas phase, no zero-point energy; relative to separate molecules; products in contact; ±0.7 kcal/mol)

Start: C#CCC1=CC1.C=CC(=C)OC

| product | reaction energy (kcal/mol) |
|---|---|
| COC1=CCC(CC2=CC2)=CC1 | -60.5 |
| C#C/C=C1/C[C@@H]1[C@H](C)C(=C)OC | -41.5 |

---

Start: C1=C(C2CCC2)C1.C=CC(=C)OC

| product | reaction energy (kcal/mol) |
|---|---|
| COC1=CC[C@@H]2C[C@]2(C2CCC2)C1 | -68.9 |

---

Start: C=CC(=C)OC.O=CC1=CC1

| product | reaction energy (kcal/mol) |
|---|---|
| COC1=CC[C@@]2(C=O)C[C@H]2C1 | -74.6 |
| COC1=CC[C@@H]2C[C@]2(C=O)C1 | -70.9 |
| COC1=CCC(C2=CC2)OC1 | -24.0 |
| C=C[C@@]1(OC)COC=C2C[C@H]21 | -23.9 |
| C=CC(=C)OCC1C/C1=C/O | -34.3 |

---

Start: C=CC(=C)OC.FCC1=CC1

| product | reaction energy (kcal/mol) |
|---|---|
| COC1=CC[C@@]2(CF)C[C@H]2C1 | -72.2 |
| COC1=CC[C@@H]2C[C@]2(CF)C1 | -71.9 |

---

Start: C=CC(=C)OC.CN(C)C1=CC1

| product | reaction energy (kcal/mol) |
|---|---|
| COC1=CC[C@@]2(N(C)C)C[C@H]2C1 | -65.2 |

---

Start: C=CC(=C)OC.COCC1=CC1

| product | reaction energy (kcal/mol) |
|---|---|
| COC[C@@]12CC=C(OC)C[C@@H]1C2 | -71.2 |

---

Start: C=CN(C)C.OC1=CC1

| product | reaction energy (kcal/mol) |
|---|---|
| C[C@@H]([C@@H]1CC1=O)N(C)C | -43.7 |
| CC=[N+](C)C.[O-]C1=CC1 | 10.9 |
| CC(OC1=CC1)N(C)C | -17.5 |
| CC(N(C)C)C1(O)C=C1 | -27.0 |

---

Start: C=CN(C)C.FC(F)(F)C1=CC1

| product | reaction energy (kcal/mol) |
|---|---|
| C=C([C@@H]1C[C@H]1N(C)C)C(F)(F)F | -50.9 |
| CC(C1=C(C(F)(F)F)C1)N(C)C | -24.4 |

---

Start: C#CCC1=CC1.C=CN(C)C

| product | reaction energy (kcal/mol) |
|---|---|
| CC(C=C=CC1=CC1)N(C)C | -26.1 |

---

Start: C=CN(C)C.O=CC1=CC1

| product | reaction energy (kcal/mol) |
|---|---|
| C[N+](C)=CCC1C/C1=C/[O-] | -6.3 |
| CN(C)[C@@H]1C[C@H]2CC2=CO1 | -30.9 |
| C[C@@H]([C@H]1CC1=C=O)N(C)C | -38.1 |

---

Start: C=CN(C)C.CSC1=CC1

| product | reaction energy (kcal/mol) |
|---|---|
| CS[C@@]12C[CH-][N+](C)(C)[C@@H]1C2 | -2.3 |
| CN(C)C1C[S+](C)[C-]2CC21 | 3.2 |

---

Start: C#CC1=CC1.C=CN(C)C

| product | reaction energy (kcal/mol) |
|---|---|
| CN(C)[C@@H]1CC=C=C2C[C@H]21 | -22.1 |
| C=C(C=C=C1CC1)N(C)C | -41.9 |